Easiest reactions found, calculated (electronic energies, gas phase; products apart; closed-shell steps only; from a machine-learned potential)

CC[CH+]CCOC

| product | barrier (kcal/mol) | reaction energy (kcal/mol) | kind |
|---|---|---|---|
| C=[O+]CCCCC | 2.6 ± 0.3 | -13.0 ± 0.3 | [1,5] hydrogen shift |
| C[CH+]CCCOC | 25.3 ± 0.3 | 2.5 ± 0.3 |  |

CP(C)CCC(=O)O

| product | barrier (kcal/mol) | reaction energy (kcal/mol) | kind |
|---|---|---|---|
| CCP(C)C.O=C=O | 76.2 ± 0.6 | -4.6 ± 0.6 | loss of carbon dioxide |
| CP(C)CC=C(O)O | 78.0 ± 0.6 | 23.1 ± 0.6 | [1,3] hydrogen shift |
| CP(C)CC=C=O.O | 78.4 ± 0.6 | 37.6 ± 0.6 | loss of water |
| C=CP(C)C.O[C]O | 88.0 ± 0.6 | 72.8 ± 0.6 |  |
| CP(C)C1CC1=O.O | 92.2 ± 0.6 | 54.9 ± 0.6 | loss of water |

C/C=C1\[C@@H](C)N[C@]1(C)F

| product | barrier (kcal/mol) | reaction energy (kcal/mol) | kind |
|---|---|---|---|
| C/C=C1/C(C)=NC1C.F | 38.2 ± 0.6 | 10.3 ± 0.6 | loss of hydrogen fluoride |
| C=C1NC(C)/C1=C\C.F | 40.0 ± 0.6 | 17.1 ± 0.6 | loss of hydrogen fluoride |
| C.C=CC1=CNC1(C)F | 85.4 ± 0.6 | 24.9 ± 0.6 | loss of methane |
| CC[C@@]12[C@@H](C)N1[C@]2(C)F | 86.8 ± 0.6 | 15.0 ± 0.6 |  |

C=NOC(CC)NC

| product | barrier (kcal/mol) | reaction energy (kcal/mol) | kind |
|---|---|---|---|
| CC/C=N/C.CN=O | 48.6 ± 0.6 | 28.6 ± 0.6 |  |
| C=NO.CC/C=N/C | 48.6 ± 0.6 | 15.7 ± 0.6 |  |
| CC/C=N\C.CN=O | 50.6 ± 0.6 | 32.5 ± 0.6 |  |
| C/C=C/NC.CN=O | 54.5 ± 0.6 | 33.6 ± 0.6 |  |

C/C=C(/CC)P(F)C(C)F

| product | barrier (kcal/mol) | reaction energy (kcal/mol) | kind |
|---|---|---|---|
| C=CF.CCC(CC)=PF | 53.7 ± 0.7 | 23.9 ± 0.7 |  |
| C=C/C(CC)=P/F.CCF | 69.3 ± 0.7 | 20.8 ± 0.7 |  |
| C=C/C(CC)=P\F.CCF | 69.7 ± 2.1 | 19.2 ± 0.7 |  |

O=C(O)C(CC(F)F)C(F)(F)F

| product | barrier (kcal/mol) | reaction energy (kcal/mol) | kind |
|---|---|---|---|
| F.O=C(O)C(/C=C/F)C(F)(F)F | 69.9 ± 0.8 | 23.5 ± 0.8 | loss of hydrogen fluoride |
| OC(O)=C(CC(F)F)C(F)(F)F | 73.0 ± 0.8 | 20.4 ± 0.8 | [1,3] hydrogen shift |
| FC(F)CCC(F)(F)F.O=C=O | 78.1 ± 0.8 | -10.5 ± 0.8 | loss of carbon dioxide |
| O.O=C=C(CC(F)F)C(F)(F)F | 79.9 ± 0.8 | 36.8 ± 0.8 | loss of water |
| C=C(F)F.OC(O)=CC(F)(F)F | 87.3 ± 0.9 | 49.3 ± 0.8 |  |
| OC1(O)[C@@H](C(F)F)[C@H]1C(F)(F)F | 88.0 ± 0.8 | 37.2 ± 0.8 |  |
| O=C(O)[C@@H]([C@H](F)CF)C(F)(F)F | 103.8 ± 0.8 | 12.3 ± 0.8 |  |